Calculated reactions, lowest barriers found (gas phase, electronic energies; reactants and products apart; closed-shell steps only)

product, barrier, reaction energy (kcal/mol)

# C[C@@H]1C[C@@](O)(Cl)N1C
CC1CC(=O)N1C.Cl	5.2 ± 0.6	-5.3 ± 0.6  (loss of hydrogen chloride)
CNC(C)CC(=O)Cl	35.8 ± 0.6	-12.1 ± 0.6
CC(C)N(C)C(=O)Cl	78.2 ± 0.6	-22.2 ± 0.6


# C=CCCSC(=O)CO
O/C=C1\OCCCCS1	51.3 ± 0.7	5.2 ± 0.6
C=CCCSC1(O)CO1	56.0 ± 0.6	30.2 ± 0.6
OCC1OCC=CCS1	62.0 ± 0.6	14.0 ± 0.6
C=CCCS.O=C=CO	66.5 ± 0.6	48.7 ± 0.6
C=CCCS/C(O)=C\O	74.3 ± 0.6	19.0 ± 0.6  ([1,3] hydrogen shift)


# O=C(CCCO)SCc1ccncc1
C=C1C=CN=CC1OC(=S)CCCO	66.1 ± 1.0	44.7 ± 1.0  ([3,3] sigmatropic shift)
C=CCC(=O)SCc1ccncc1.O	71.9 ± 1.0	13.0 ± 1.0  (loss of water)
OCC/C=C(/O)SCc1ccncc1	72.5 ± 1.0	19.5 ± 1.0  ([1,3] hydrogen shift)
O=C=CCCO.SCc1ccncc1	77.5 ± 1.0	36.5 ± 1.0
C=O.CCC(=O)SCc1ccncc1	95.6 ± 1.0	18.7 ± 1.0  (loss of formaldehyde)


# CC(=O)SCC(C)(C)C
CC(=S)OCC(C)(C)C	62.9 ± 0.6	13.3 ± 0.6  ([1,3] shift of a group)
C=C=O.CC(C)(C)CS	68.4 ± 0.6	35.9 ± 0.6  (loss of ketene)
C=C(O)SCC(C)(C)C	70.4 ± 0.6	22.6 ± 0.6  ([1,3] hydrogen shift)
CC(=O)CC(C)(C)CS	81.1 ± 0.7	8.2 ± 0.6
CCC(C)(C)SC(C)=O	81.5 ± 0.6	2.5 ± 0.6


# Br[SiH2]N1CNNC1
C=N[SiH2]Br.C=[NH+][NH-]	47.6 ± 0.5	50.4 ± 0.5  (retro-[3+2] cycloaddition)
C=NNCN[SiH2]Br	63.1 ± 0.6	0.6 ± 0.5
N=CN(CN)[SiH2]Br	67.8 ± 2.1	-24.7 ± 0.5
Br[SiH2]N1[CH-]N[NH2+]C1	84.2 ± 0.5	77.2 ± 0.5  (hydrogen shift)
C=N.N/C=N/[SiH2]Br	87.2 ± 0.5	-5.6 ± 0.5


# C[C@@H]1N=C[C@@]1(F)[C@@H](O)S
C/C=N\C=C(\F)C(O)S	38.8 ± 0.6	-5.4 ± 0.6  (ring opening)
C[C@@H]1N=C[C@@]1(F)C=S.O	42.6 ± 0.6	15.7 ± 0.6  (loss of water)
CC1NC=C1F.O=CS	43.7 ± 0.7	21.9 ± 0.6
C[C@@H]1N=C[C@@]1(F)C=O.S	51.5 ± 0.6	15.4 ± 0.6  (loss of hydrogen sulfide)
CC1N=C/C1=C(\O)S.F	66.2 ± 0.6	10.0 ± 0.6  (loss of hydrogen fluoride)


# CN1CCNC1(C)F
CC1=NCCN1C.F	21.5 ± 0.6	6.9 ± 0.6  (loss of hydrogen fluoride)
CNCC/N=C(/C)F	64.0 ± 0.6	12.9 ± 0.6
CC1=NCCN1.CF	83.2 ± 0.6	15.7 ± 0.6  (loss of fluoromethane)
CN1[CH-]C[NH2+]C1(C)F	88.2 ± 0.6	79.0 ± 0.6  (hydrogen shift)
C.CN1CCN=C1F	94.4 ± 0.6	14.6 ± 0.6  (loss of methane)
CC(=N)N(C)CCF	98.0 ± 0.6	10.5 ± 0.6


# NC=C=C=CNO
N=CC#CC=N.O	23.2 ± 0.5	-32.4 ± 0.5  (loss of water)
[NH2+]=CC=C=CN[O-]	34.2 ± 0.5	16.8 ± 2.1  ([1,5] hydrogen shift)
N=CC#CCNO	51.4 ± 0.5	-7.1 ± 0.5  ([1,5] hydrogen shift)


# COP(=O)(OC)OCNC(C)=O
C=NC(C)=O.COP(=O)(O)OC	26.5 ± 0.8	27.3 ± 0.8
COP(=O)(OC)OC/N=C(\C)O	49.6 ± 0.8	15.5 ± 0.8  ([1,3] hydrogen shift)
C=C=O.COP(=O)(OC)OCN	81.3 ± 0.8	40.8 ± 0.8  (loss of ketene)
C.COP(=O)(OC)OCN=C=O	92.6 ± 0.8	21.7 ± 0.8  (loss of methane)
C=O.CO[PH](=O)OCNC(C)=O	108.4 ± 0.8	45.6 ± 0.8  (loss of formaldehyde)
COP(=O)(OC)OC=N.C[C]O	108.9 ± 0.8	87.3 ± 0.8


# Cl.N#Cc1ccc(-c2ccc[nH]2)cc1
N#Cc1ccc(C2(Cl)CC=CN2)cc1	27.5 ± 1.0	7.2 ± 1.0  (addition)
N#CC1=C[C@@H](Cl)[C@H](c2ccc[nH]2)C=C1	54.2 ± 1.0	19.9 ± 1.0  (addition)
N#CC1(Cl)C=CC(c2ccc[nH]2)=CC1	56.6 ± 1.0	22.1 ± 1.0  (addition)


# CSCC(=O)SC
C=C(O)SC.C=S	54.0 ± 0.5	46.5 ± 0.5
COC(=S)CSC	64.7 ± 0.5	13.4 ± 0.5  ([1,3] shift of a group)
CS.CSC=C=O	65.4 ± 0.5	34.9 ± 0.5  (loss of methanethiol)
CS/C=C(/O)SC	67.0 ± 0.5	19.7 ± 0.5  ([1,3] hydrogen shift)
CS/C=C(\O)SC	69.5 ± 0.5	15.2 ± 0.5  ([1,3] hydrogen shift)
CSC1(O)CSC1	87.4 ± 0.5	16.6 ± 0.5


# C=CO/C(N)=C\N
CC=O.N=C=CN	47.2 ± 0.5	17.6 ± 0.5  (loss of acetaldehyde)
C=C[NH2+]/C=C(/N)[O-]	55.2 ± 2.1	9.8 ± 0.5  ([1,4] shift of a group)